Isomers by computed energy, kcal/mol (gas phase, electronic energies; best shapes found; machine-learned potential, ±0.5 kcal/mol)

| isomer | energy |
|---|---|
| CBN(C)CCCl | 0.0 |
| BN(CC)CCCl | 9.6 |
| C=[N+]([BH2-]C)CCCl | 32.3 |